Computed barriers and reaction energies (electronic energies, gas phase; products apart; ±0.03 eV)

CC1=C(O)[C:1](C)([F:2])N=C[CH2:3]1>>Cc1c(O)[c:1](C)nc[cH:3]1.[FH:2]
broken C1–F2, C3–H4; formed F2–H4
ΔE -0.66 eV   Ea = 1.99 eV

CC1=C(O)[C:1](F)([CH3:2])N=C[CH2:3]1>>Cc1c(O)[c:1](F)nc[cH:3]1.[CH4:2]
broken C1–C2, C3–H4; formed C2–H4
ΔE -0.42 eV   Ea = 2.90 eV

CC1(F)N=CC[C:1](C)=C1[OH:2]>>C[C@]1(F)N=CC[C@@H:1](C)C1=[O:2]
broken O2–H3; formed C1–H3
ΔE -0.08 eV   Ea = 3.23 eV

CC1(F)C([OH:2])=[C:1](C)C[CH:4]=[N:3]1>>C[C@@]1(F)C(=[O:2])[C@@:1]2(C)C[C@H:4]2[NH:3]1
broken O2–H5; formed C1–C4, N3–H5
ΔE 0.34 eV   Ea = 3.89 eV